Retro-[2+2] cycloaddition: 6 computed examples (electronic energies, gas phase; products apart; closed-shell steps only)

barrier, reaction energy in kcal/mol
C#C[C@H]1CN[C@@H]1O | C#C/C=C/O.C=N | 71.8 ± 0.5 | 17.2 ± 0.5
CN1COC1SC#N | C/N=C/SC#N.C=O | 49.7 ± 0.6 | 3.4 ± 0.6
CN1NC(=O)C1N=S | C/N=C\N=S.N=C=O | 40.1 ± 2.1 | -22.0 ± 2.1
C=C(CF)C1(N)CC=N1 | C#N.C=C(N)C(=C)CF | 46.3 ± 2.1 | -1.4 ± 0.6
C[C@]1(C#CC#N)OC[C@H]1Cl | C=CCl.CC(=O)C#CC#N | 69.5 ± 0.7 | 6.2 ± 0.7
O=C1CNC2CCN2C1 | C=C.O=C1CN=CNC1 | 77.2 ± 2.1 | 4.1 ± 0.7